Calculated reactions, lowest barriers found (electronic energies, gas phase; products apart)

# O=NC(Cc1ccncc1)C(F)F
1. FC(F)[C@@H]1CC2=C[C@@H]3N=C[C@H]2N1O3; Ea = 40.3 ± 0.9 kcal/mol   reaction energy 32.7 ± 0.9 kcal/mol
2. O=[NH+]C(C=C1C=C[N-]C=C1)C(F)F; Ea = 45.2 ± 0.9 kcal/mol   reaction energy 22.6 ± 2.2 kcal/mol
3. O/N=C(/Cc1ccncc1)C(F)F; Ea = 65.4 ± 0.9 kcal/mol   reaction energy -15.6 ± 0.9 kcal/mol
4. [O-]/N=C(/CC1=CC=[N+]=CC1)C(F)F; Ea = 71.8 ± 2.2 kcal/mol   reaction energy 47.0 ± 2.2 kcal/mol
5. O=N[C@@H]1CC2=CCN=C[C@H]2C1(F)F; Ea = 101.3 ± 0.9 kcal/mol   reaction energy 14.6 ± 0.9 kcal/mol

# C=C(N)C(C)(N)OCO
1. C=C(N)C(C)=O.C=O.N; Ea = 32.2 ± 0.6 kcal/mol   reaction energy 19.4 ± 0.6 kcal/mol
2. C[C@@]1(N)OCO[C@@]1(C)N; Ea = 38.0 ± 0.7 kcal/mol   reaction energy -12.8 ± 0.7 kcal/mol
3. C=C(N)C(C)(N)O.C=O; Ea = 47.6 ± 0.6 kcal/mol   reaction energy 15.0 ± 0.6 kcal/mol
4. C=C(N)C(C)=N.OCO; Ea = 50.2 ± 0.6 kcal/mol   reaction energy 9.3 ± 0.6 kcal/mol
5. CC(=N)C(C)(N)OCO; Ea = 66.3 ± 0.6 kcal/mol   reaction energy -3.1 ± 0.6 kcal/mol
6. C[C@@]1(N)OCOC[C@H]1N; Ea = 77.4 ± 0.6 kcal/mol   reaction energy -7.4 ± 0.7 kcal/mol

# NC1=C(CCl)C1
1. C=C1CC1=N.Cl; Ea = 24.2 ± 0.4 kcal/mol   reaction energy 15.2 ± 0.4 kcal/mol
2. C=C1CC1(N)Cl; Ea = 31.5 ± 0.5 kcal/mol   reaction energy -9.6 ± 0.4 kcal/mol
3. C=C1C=C1N.Cl; Ea = 35.2 ± 0.4 kcal/mol   reaction energy 17.3 ± 0.4 kcal/mol
4. C#CC(=C)N.Cl; Ea = 42.3 ± 0.5 kcal/mol   reaction energy -0.3 ± 0.4 kcal/mol
5. NC1=C(Cl)CC1; Ea = 59.3 ± 0.4 kcal/mol   reaction energy -27.4 ± 0.4 kcal/mol
6. CC(=C=N)CCl; Ea = 74.8 ± 0.4 kcal/mol   reaction energy -25.8 ± 0.4 kcal/mol

# CNCC1N=C=C(C)O1
1. CNCc1[nH+][c-]c(C)o1; Ea = 37.0 ± 0.6 kcal/mol   reaction energy -30.1 ± 0.6 kcal/mol